Calculated start, saddle point and product (electronic energies, gas phase; ±0.03 eV)

C=C(S)O[C@@H](O)[C@@H](O)CC → CC(=O)S.CCC(O)C=O

Reactant (Å):
C 3.22 0.58 -0.00
C 2.14 1.14 0.53
S 2.01 2.78 1.20
O 0.98 0.43 0.68
C -0.08 0.83 -0.19
O 0.23 0.57 -1.52
C -1.31 0.02 0.18
O -2.40 0.49 -0.59
C -1.09 -1.48 0.04
C -2.31 -2.27 0.49
H 4.16 1.11 -0.04
H 3.16 -0.43 -0.38
H 3.15 3.23 0.65
H -0.27 1.90 -0.04
H 0.85 1.22 -1.84
H -1.56 0.26 1.22
H -2.14 0.38 -1.51
H -0.22 -1.75 0.64
H -0.84 -1.70 -1.00
H -2.54 -2.07 1.53
H -2.14 -3.34 0.38
H -3.18 -2.00 -0.10

Transition state (Å), 1.15 eV above it:
C 2.62 0.72 -0.21
C 1.87 1.31 0.81
S 2.25 2.89 1.49
O 0.73 0.85 1.13
C -0.35 1.03 -0.31
O 0.36 0.85 -1.36
C -1.39 -0.01 0.05
O -2.53 0.27 -0.76
C -0.91 -1.43 -0.10
C -1.96 -2.44 0.35
H 3.55 1.17 -0.52
H 2.56 -0.36 -0.27
H 3.48 3.00 0.98
H -0.64 2.06 -0.06
H 1.53 0.93 -1.05
H -1.72 0.18 1.08
H -2.28 0.11 -1.67
H 0.00 -1.55 0.49
H -0.64 -1.60 -1.14
H -2.19 -2.31 1.41
H -1.62 -3.46 0.21
H -2.89 -2.31 -0.21

Product (Å), at -0.50 eV:
C 2.83 -0.05 0.62
C 1.70 0.42 1.48
S 1.70 2.14 1.96
O 0.80 -0.28 1.87
C -0.52 1.44 -1.22
O 0.66 1.29 -1.38
C -1.41 0.48 -0.46
O -2.77 0.78 -0.72
C -1.05 -0.97 -0.74
C -1.76 -1.94 0.19
H 3.78 0.16 1.09
H 2.72 -1.13 0.46
H 2.77 2.50 1.23
H -1.05 2.33 -1.63
H 2.78 0.46 -0.34
H -1.25 0.68 0.60
H -3.02 0.37 -1.55
H 0.03 -1.07 -0.65
H -1.30 -1.19 -1.79
H -1.45 -1.75 1.22
H -1.51 -2.97 -0.06
H -2.84 -1.82 0.14

Changing bonds at start, saddle and product (Å; atoms numbered as listed): O4–C5 1.42, 1.81, 3.78; O6–H15 0.96, 1.22, 2.50; C1–H15 3.06, 1.39, 1.09